Calculated reactions, lowest barriers found (gas phase, no zero-point energy; reactants and products apart; closed-shell steps only; from a machine-learned potential)

reactant: OC1=C(Cl)C(O)CC1
product: O.OC1=C(Cl)C=CC1
barrier: 273 ± 2 kJ/mol
reaction energy: 54 ± 2 kJ/mol

reactant: OC1=C(Cl)C(O)CC1
product: O.OC1=CCC=C1Cl
barrier: 279 ± 3 kJ/mol
reaction energy: 53 ± 2 kJ/mol

reactant: OC1=C(Cl)C(O)CC1
product: O.O=C1CCC=C1Cl
barrier: 312 ± 2 kJ/mol
reaction energy: 8 ± 2 kJ/mol

reactant: OC1=C(Cl)C(O)CC1
product: O=CCC/C(O)=C/Cl
barrier: 334 ± 2 kJ/mol
reaction energy: 34 ± 2 kJ/mol

reactant: OC1=C(Cl)C(O)CC1
product: O[C@]12CC[C@H](O1)[C@H]2Cl
barrier: 338 ± 9 kJ/mol
reaction energy: 64 ± 2 kJ/mol

reactant: OC1=C(Cl)C(O)CC1
product: O[C@H]1CC[C@@H]2O[C@]12Cl
barrier: 347 ± 2 kJ/mol
reaction energy: 61 ± 2 kJ/mol

reactant: OC1=C(Cl)C(O)CC1
product: CCC(O)C(Cl)=C=O
barrier: 372 ± 2 kJ/mol
reaction energy: 85 ± 2 kJ/mol

reactant: OC1=C(Cl)C(O)CC1
product: CC/C(O)=C(/Cl)C=O
barrier: 372 ± 2 kJ/mol
reaction energy: 16 ± 2 kJ/mol

reactant: C#CCC/C(Cl)=[O+]/C(C)(C)C
product: C#CCC/C(Cl)=[O+]/CC(C)C
barrier: 107 ± 3 kJ/mol
reaction energy: 25 ± 3 kJ/mol

reactant: CC1=C=NC=C1.OCC#CCl
product: CC1=CC2N=C1C(CO)=C2Cl
barrier: 74 ± 9 kJ/mol
reaction energy: -113 ± 9 kJ/mol

reactant: C1=CN2CCC1O2
product: C=C.c1cnoc1
barrier: 121 ± 2 kJ/mol
reaction energy: -20 ± 2 kJ/mol

reactant: C1=CN2CCC1O2
product: C1=NCC[C@H]2O[C@@H]12
barrier: 154 ± 9 kJ/mol
reaction energy: -119 ± 2 kJ/mol

reactant: C1=CN2CCC1O2
product: O=NC1C=CCC1
barrier: 274 ± 2 kJ/mol
reaction energy: -9 ± 2 kJ/mol

reactant: C=CC(C)(NC)SC
product: C/C=C(\C)NC.C=S
barrier: 153 ± 2 kJ/mol
reaction energy: 90 ± 2 kJ/mol

reactant: C=CC(C)(NC)SC
product: C=C/C(C)=N\C.CS
barrier: 175 ± 9 kJ/mol
reaction energy: 62 ± 2 kJ/mol

reactant: C=CC(C)(NC)SC
product: C/C=C(\C)SC.C=N
barrier: 246 ± 2 kJ/mol
reaction energy: 66 ± 2 kJ/mol

reactant: C=CC(C)(NC)SC
product: C=[C-]C(C)([NH2+]C)SC
barrier: 295 ± 2 kJ/mol
reaction energy: 270 ± 2 kJ/mol

reactant: C=CC(C)(NC)SC
product: CN[C@]1(C)SC[C@H]1C
barrier: 388 ± 2 kJ/mol
reaction energy: -42 ± 2 kJ/mol

reactant: C=CC(C)(NC)SC
product: C.C=C/C(=N\C)SC
barrier: 446 ± 2 kJ/mol
reaction energy: 41 ± 2 kJ/mol

reactant: C=C=C=C1OC=NNS1
product: C=C=C=C=S.N=NC=O
barrier: 168 ± 3 kJ/mol
reaction energy: 64 ± 3 kJ/mol

reactant: C=C=C=C1OC=NNS1
product: C=C=C1C(=S)OC1N=N
barrier: 197 ± 9 kJ/mol
reaction energy: -27 ± 3 kJ/mol

reactant: C=C=C=C1OC=NNS1
product: S=C1C#CCN/N=C\O1
barrier: 245 ± 3 kJ/mol
reaction energy: 23 ± 3 kJ/mol